Calculated reaction energies (gas phase, electronic energies; relative to separate molecules; machine-learned potential, ±4 kJ/mol)

reactant: N#CSC[CH:1]=[S:2].NC[C:4](Br)=C=[NH:3]
product: N#CSC[C@H:1]([SH:2])[C@@:4](Br)(C#[N:3])CN
bonds: broken N3-H5; formed C1-C4, S2-H5
reaction energy: -212 kJ/mol

reactant: N#CS[CH2:1]C=[S:2].N=[C:3]=[C:4](Br)CN
product: N#CS/[CH:1]=C/[S:2][C:3](=N)[CH:4](Br)CN
bonds: broken C1-H5; formed S2-C3, H5-C4
reaction energy: -152 kJ/mol

reactant: NCC(Br)=C=[NH:3].S=CCS[C:2]#[N:1]
product: NCC(Br)=C=[N:3][C:2](SCC=S)=[NH:1]
bonds: broken N3-H4; formed N1-H4, C2-N3
reaction energy: -43 kJ/mol